Isomers, calculated energies in kJ/mol (gas phase, electronic energies; best shapes found)

isomer,energy
CC(C)(C)CC(=O)F,0
CC1(C)CC(O)(F)C1,89 ± 2
CC(C)(C)/C=C(/O)F,111 ± 2

---

isomer,energy
CN/C=C/C1=C(S)CO1,0
CN/C=C\[C@@]12OC[C@@H]1S2,18 ± 3
C/N=C/C#CC(S)CO,29 ± 3
CNC=C=C(C=S)OC,67 ± 3
CNC=C=C1OCC1S,74 ± 3
CNCC#COCC=S,142 ± 3

---

isomer,energy
N=C(Cl)/C(CCl)=N\OCO,0
O=N/C(CCl)=C(/Cl)NCO,34 ± 3
OCNC1(Cl)ON=C1CCl,63 ± 3

---

isomer,energy
C=C1CCC(O)[PH](O)=N1,0
CC1=[N+]([O-])PC(O)CC1,204 ± 3
C=C1CCC(O)PN1O,211 ± 3
CC1=[N+](O)[P-]C(O)CC1,237 ± 3
C=C(CC)N(O)PC=O,262 ± 3
C=C(CCC=O)N(O)P,264 ± 3
CC1=CCC(O)P[NH+]1[O-],281 ± 3

---

isomer,energy
CC1CONSN1C=O,0
CC(CON=S)/N=C/O,52 ± 3
C=CCONSNC=O,53 ± 3
CC(CON=S)/N=C\O,64 ± 3
C=CCONS/N=C\O,85 ± 3

---

isomer,energy
NC(=O)CC(=O)F,0
N/C(O)=C\C(=O)F,34 ± 2
NC(=O)/C=C(\O)F,35 ± 2
N=C(O)CC(=O)F,52 ± 2
NC(=O)/C=C(/O)F,92 ± 2
C=C(N)OC(=O)F,108 ± 2
N=C1CC(O)(F)O1,135 ± 2

---

isomer,energy
C[C@@H]1O[C@@](C)(Cl)C[C@]1(F)N=O,0
CC(=O)C[C@](F)(N=O)[C@H](C)Cl,14 ± 3
C=COC(C)(Cl)C/C(F)=N/O,26 ± 3
C=C[C@](F)(C[C@@](C)(O)Cl)N=O,62 ± 3
C/C(Cl)=C/[C@](F)(N=O)[C@H](C)O,75 ± 3

---

isomer,energy
O=C(F)Cc1ccccc1,0
O=C(F)/C=C1/C=CC=CC1,104 ± 3
O=C(F)/C=C1\C=CC=CC1,113 ± 3
F[C@@H]1O[C@@H]1c1ccccc1,149 ± 3

---

isomer,energy
O=C(F)CCl,0
O/C(F)=C/Cl,98 ± 1
FC1(Cl)CO1,147 ± 1
C=C(F)OCl,271 ± 1

---

isomer,energy
CO/C=C/C(=N)CNO,0
COC1C=C(CNO)N1,80 ± 3
CO[C@@H]1C[C@@]2(CN2O)N1,92 ± 3
COC1CC(CN[O-])=[NH+]1,184 ± 9